Easiest computed reactions found for C/C=C/C(=O)OC, by partner (gas phase, no zero-point energy; relative to separate molecules; closed-shell steps only)

pyrrole: COC(=O)[C@@H]1[C@@H](C)[C@H]2C=C[C@@H]1N2, barrier 19.5 ± 0.8 kcal/mol, ΔE -2.2 ± 0.8 kcal/mol
methylborane: CBC(CC)C(=O)OC, barrier -4.2 ± 0.6 kcal/mol, ΔE -32.3 ± 0.6 kcal/mol
formaldehyde oxide: COC(=O)[C@@H]1COO[C@H]1C, barrier -2.3 ± 0.4 kcal/mol, ΔE -64.2 ± 0.4 kcal/mol
hydroxylamine: COC(=O)CC(C)ON, barrier 47.2 ± 0.6 kcal/mol, ΔE -16.7 ± 0.6 kcal/mol
methyl vinyl ether: C=CC(CCOC)C(=O)OC, barrier 40.0 ± 0.5 kcal/mol, ΔE -16.2 ± 0.4 kcal/mol
acetic acid: C/C=C/C(O)(OC)OC(C)=O, barrier 18.2 ± 0.5 kcal/mol, ΔE +7.4 ± 0.4 kcal/mol